Easiest reactions found, calculated (gas phase, no zero-point energy; reactants and products apart; closed-shell steps only)

Reactant: C[C@H](Cl)C[C@@H](N)O
Product: CC(Cl)CC=O.N
Barrier: 180 ± 2 kJ/mol
Reaction energy: 48 ± 2 kJ/mol

Reactant: C[C@H](Cl)C[C@@H](N)O
Product: CC(Cl)CC=N.O
Barrier: 246 ± 2 kJ/mol
Reaction energy: 58 ± 2 kJ/mol

Reactant: C[C@H](Cl)C[C@@H](N)O
Product: CC[C@@H](Cl)[C@@H](N)O
Barrier: 249 ± 2 kJ/mol
Reaction energy: -3 ± 2 kJ/mol

Reactant: C[C@H](Cl)C[C@@H](N)O
Product: C/C=C/C(N)O.Cl
Barrier: 250 ± 2 kJ/mol
Reaction energy: 87 ± 2 kJ/mol

Reactant: C[C@H](Cl)C[C@@H](N)O
Product: NC(O)CCCCl
Barrier: 315 ± 2 kJ/mol
Reaction energy: 13 ± 2 kJ/mol

Reactant: C[C@H](Cl)C[C@@H](N)O
Product: CC(C)Cl.NC=O
Barrier: 318 ± 2 kJ/mol
Reaction energy: 0 ± 2 kJ/mol

* * *

Reactant: F/C=C1/N=CC1F
Product: FC=C=N/C=C/F
Barrier: 155 ± 2 kJ/mol
Reaction energy: 24 ± 2 kJ/mol

Reactant: F/C=C1/N=CC1F
Product: F/C=C1/N2CC12F
Barrier: 318 ± 9 kJ/mol
Reaction energy: 125 ± 2 kJ/mol

Reactant: F/C=C1/N=CC1F
Product: [C-]#[N+]/C(=C/F)CF
Barrier: 327 ± 2 kJ/mol
Reaction energy: -38 ± 2 kJ/mol

Reactant: F/C=C1/N=CC1F
Product: FC(F)C1=NC=C1
Barrier: 360 ± 2 kJ/mol
Reaction energy: 90 ± 2 kJ/mol

Reactant: F/C=C1/N=CC1F
Product: FCC1=NC=C1F
Barrier: 379 ± 3 kJ/mol
Reaction energy: 122 ± 2 kJ/mol

* * *

Reactant: CC=C1CSC1.CNC(S)C=O
Product: C=CC1([C@H](O)[C@H](S)NC)CSC1
Barrier: 129 ± 4 kJ/mol
Reaction energy: -69 ± 4 kJ/mol

Reactant: CC=C1CSC1.CNC(S)C=O
Product: CCC1(N(C)C(S)C=O)CSC1
Barrier: 260 ± 4 kJ/mol
Reaction energy: -69 ± 4 kJ/mol

* * *

Reactant: C/C(O)=C(\P)Br.C1=C2ONCC12
Product: C[C@](O)(C(=P)Br)[C@@H]1[C@H]2CNO[C@H]21
Barrier: 67 ± 4 kJ/mol
Reaction energy: -261 ± 4 kJ/mol

Reactant: C/C(O)=C(\P)Br.C1=C2ONCC12
Product: C=C(O)[C@](P)(Br)[C@H]1[C@@H]2CNO[C@@H]21
Barrier: 89 ± 4 kJ/mol
Reaction energy: -256 ± 4 kJ/mol

* * *

Reactant: CC(C)C(C)(N)C=C=C=O
Product: C=C=C=O.CC(C)=C(C)N
Barrier: 247 ± 3 kJ/mol
Reaction energy: 103 ± 3 kJ/mol

Reactant: CC(C)C(C)(N)C=C=C=O
Product: C=C=C=O.CC(=N)C(C)C
Barrier: 306 ± 9 kJ/mol
Reaction energy: 89 ± 3 kJ/mol

* * *

Reactant: CSC#CO[C@@]1(C)[C@H]2C[C@H]21
Product: CSC(=C=O)C1CC=C1C
Barrier: 85 ± 3 kJ/mol
Reaction energy: -228 ± 3 kJ/mol

Reactant: CSC#CO[C@@]1(C)[C@H]2C[C@H]21
Product: C=C1[C@@H]2C[C@H]12.CSC=C=O
Barrier: 140 ± 3 kJ/mol
Reaction energy: -9 ± 3 kJ/mol

* * *

Reactant: CO[SiH2][C@H]1OC[C@](N)(F)O1
Product: CO[SiH2]C1OCC(=N)O1.F
Barrier: 150 ± 3 kJ/mol
Reaction energy: 62 ± 3 kJ/mol

Reactant: CO[SiH2][C@H]1OC[C@](N)(F)O1
Product: CO[SiH2]C(O)OCC(=N)F
Barrier: 250 ± 3 kJ/mol
Reaction energy: 42 ± 3 kJ/mol

Reactant: CO[SiH2][C@H]1OC[C@](N)(F)O1
Product: CO[SiH3].N=C(F)COC=O
Barrier: 299 ± 3 kJ/mol
Reaction energy: 55 ± 3 kJ/mol

Reactant: CO[SiH2][C@H]1OC[C@](N)(F)O1
Product: CO/[SiH]=C\OCC(N)(O)F
Barrier: 316 ± 3 kJ/mol
Reaction energy: 137 ± 3 kJ/mol

Reactant: CO[SiH2][C@H]1OC[C@](N)(F)O1
Product: C.N[C@@]1(F)O[C@@H]2O[C@H]1O[SiH2]2
Barrier: 385 ± 3 kJ/mol
Reaction energy: 14 ± 3 kJ/mol

Reactant: CO[SiH2][C@H]1OC[C@](N)(F)O1
Product: CO[SiH2]C(OC)OC(=N)F
Barrier: 422 ± 3 kJ/mol
Reaction energy: 45 ± 3 kJ/mol

* * *

Reactant: CC#CC(C)(F)/C=C/C
Product: C=C[C@H]1/C(=C/C)[C@]1(C)F
Barrier: 232 ± 3 kJ/mol
Reaction energy: 34 ± 3 kJ/mol

Reactant: CC#CC(C)(F)/C=C/C
Product: C=C(C#CC)/C=C/C.F
Barrier: 233 ± 3 kJ/mol
Reaction energy: 32 ± 3 kJ/mol

Reactant: CC#CC(C)(F)/C=C/C
Product: C=C=C=C(C)/C=C/C.F
Barrier: 268 ± 3 kJ/mol
Reaction energy: 79 ± 3 kJ/mol

Reactant: CC#CC(C)(F)/C=C/C
Product: CC#CC(C)=C=CC.F
Barrier: 288 ± 3 kJ/mol
Reaction energy: 93 ± 3 kJ/mol

Reactant: CC#CC(C)(F)/C=C/C
Product: C#CC.CC=C=C(C)F
Barrier: 297 ± 3 kJ/mol
Reaction energy: 164 ± 3 kJ/mol

* * *

Reactant: C#C[C@H]1O[C@@H]1N.C/N=C/N(C)P
Product: C=N[C@H](/C=C/[C@H]1O[C@@H]1N)N(C)P
Barrier: 155 ± 4 kJ/mol
Reaction energy: -106 ± 4 kJ/mol

* * *

Reactant: [BH3-][NH2+]CC#N
Product: BNCC#N.[H][H]
Barrier: 167 ± 2 kJ/mol
Reaction energy: 1 ± 1 kJ/mol

* * *

Reactant: CC(=N)OC(=O)O
Product: CC(N)=O.O=C=O
Barrier: 18 ± 2 kJ/mol
Reaction energy: -82 ± 2 kJ/mol

Reactant: CC(=N)OC(=O)O
Product: CC(=O)NC(=O)O
Barrier: 131 ± 2 kJ/mol
Reaction energy: -71 ± 2 kJ/mol

Reactant: CC(=N)OC(=O)O
Product: C=C=N.O=C(O)O
Barrier: 187 ± 2 kJ/mol
Reaction energy: 127 ± 2 kJ/mol

* * *

Reactant: NCC1=CCS1
Product: C=CC(=S)CN
Barrier: 116 ± 2 kJ/mol
Reaction energy: -17 ± 2 kJ/mol

Reactant: NCC1=CCS1
Product: C=C1C=CS1.N
Barrier: 286 ± 2 kJ/mol
Reaction energy: 68 ± 2 kJ/mol

Reactant: NCC1=CCS1
Product: NC1C=CCS1
Barrier: 334 ± 2 kJ/mol
Reaction energy: -82 ± 2 kJ/mol